Computed reactions, easiest found (gas phase, electronic energies; reactants and products apart; closed-shell steps only)

reaction, reaction energy, barrier (kJ/mol)
C/C([O-])=C1\C2=C(Cl)[NH+]21>>CC(=O)C(=N)C#CCl,-343 ± 2,37 ± 2
CC(C)(Cl)[C@]1(CO)C[C@@H]1S>>CC(C)(Cl)C(CO)CC=S,-32 ± 3,243 ± 3
CC(C)(Cl)[C@]1(CO)C[C@@H]1S>>CC(C)(Cl)/C(=C\O)CCS,-32 ± 3,275 ± 9
CC(C)(Cl)[C@]1(CO)C[C@@H]1S>>CC(C)(Cl)C(C)(C=S)CO,-37 ± 3,279 ± 9
CC(C)(Cl)[C@]1(CO)C[C@@H]1S>>CC(C)(Cl)C1(CCS)CO1,6 ± 3,313 ± 3
CC(C)(Cl)[C@]1(CO)C[C@@H]1S>>C=O.CC(C)(Cl)[C@@H]1C[C@@H]1S,83 ± 3,389 ± 3
CC(C)(Cl)[C@]1(CO)C[C@@H]1S>>CC(C)(Cl)C1(CO)C=C1.S,181 ± 3,401 ± 3
CC(C)(Cl)[C@]1(CO)C[C@@H]1S>>CC(C)(Cl)/C(=C/CS)CO,-34 ± 3,409 ± 10
NO[C@]1(S)OC[C@H]1O>>NOC(=S)C(O)CO,-65 ± 2,127 ± 2
NO[C@]1(S)OC[C@H]1O>>N.OC1COC(=S)O1,-225 ± 2,195 ± 2
NO[C@]1(S)OC[C@H]1O>>C=CO.NOC(=O)S,-45 ± 2,227 ± 2
C=C1NOC(C)(C)C1=O>>CC1=NOC(C)(C)C1=O,-84 ± 3,252 ± 3
C=C1NOC(C)(C)C1=O>>C=C(C)C(=O)C(=C)NO,40 ± 3,292 ± 3
CC(Cl)(CO)CP1CC1>>C/C(=C/P1CC1)CO.Cl,90 ± 3,187 ± 3
CC(Cl)(CO)CP1CC1>>C/C(=C\O)CP1CC1.Cl,80 ± 3,212 ± 3
CC(Cl)(CO)CP1CC1>>C=C(CO)CP1CC1.Cl,100 ± 3,240 ± 3
CC(Cl)(CO)CP1CC1>>C/C=P\CC(C)(Cl)CO,14 ± 3,263 ± 3
CC(Cl)(CO)CP1CC1>>CC/P=C\C(C)(Cl)CO,36 ± 3,306 ± 9
CC(Cl)(CO)CP1CC1>>C=O.CC(Cl)CP1CC1,98 ± 3,413 ± 3
C=C(CC)C(CC)NC>>C=C.CC/C(C)=C\NC,98 ± 3,252 ± 3
C=C(CC)C(CC)NC>>CC[C@H]1N(C)[C@]1(C)CC,34 ± 3,328 ± 9
C=C(CC)C(CC)NC>>C/C=C/NC.C=CCC,97 ± 3,423 ± 3
N=C1C=CC1Br.OCC1NC1=S>>N=C1C[C@H](SC2=N[C@@H]2CO)[C@@H]1Br,-85 ± 4,110 ± 4
N=C1C=CC1Br.OCC1NC1=S>>N=C1[C@H](SC2=N[C@H]2CO)C[C@H]1Br,-90 ± 4,127 ± 4
N=C1C=CC1Br.OCC1NC1=S>>N[C@]1(OC[C@@H]2NC2=S)C=C[C@@H]1Br,-62 ± 4,146 ± 4
N=C1C=CC1Br.OCC1NC1=S>>N=C1C[C@H](SC2=C(CO)N2)[C@H]1Br,51 ± 4,208 ± 4
N=C1C=CC1Br.OCC1NC1=S>>N=C1[C@H](OC[C@H]2NC2=S)C[C@H]1Br,-79 ± 4,241 ± 4
CN1C[C@]1(C)[C@@H]1NO1>>CN1CC1(C)NC=O,-256 ± 2,165 ± 9
C/C=N/C(C)(CC=N)OCO>>CC/N=C(\C)CC=N.O=CO,-5 ± 3,196 ± 3
C/C=N/C(C)(CC=N)OCO>>C/C=N/C(C)(O)CC=N.C=O,75 ± 3,217 ± 3
C/C=N/C(C)(CC=N)OCO>>C/C=N/C(C)=C/C=N.OCO,66 ± 3,287 ± 3
C/C=N/C(C)(CC=N)OCO>>C=C(CC=N)/N=C/C.OCO,88 ± 3,294 ± 3
C/C=N/C(C)(CC=N)OCO>>C=CNC(C)(CC=N)OCO,38 ± 3,319 ± 3
C/C=N/C(C)(CC=N)OCO>>C#N.C/C=N/C(C)(C)OCO,52 ± 3,442 ± 3
O=C[C@]12C[C@H]1OC(=O)S2>>CC1OC(=O)SC1=C=O,-22 ± 3,244 ± 9
O=C[C@]12C[C@H]1OC(=O)S2>>O=C1O[C]C/C(=C\O)S1,239 ± 3,264 ± 3
O=C[C@]12C[C@H]1OC(=O)S2>>C=c1oc(=O)s/c1=C/O,-16 ± 3,277 ± 3
O=C[C@]12C[C@H]1OC(=O)S2>>O=C1OC=C/C(=C\O)S1,3 ± 3,296 ± 3
O=C[C@]12C[C@H]1OC(=O)S2>>O=C1O[C@@H]2C[C@@H]2S1.[C-]#[O+],8 ± 3,346 ± 3
O=C[C@]12C[C@H]1OC(=O)S2>>O=C=O.O=CC1(S)C=C1,100 ± 3,370 ± 3
O=C[C@]12C[C@H]1OC(=O)S2>>O=CC1(SC(=O)O)C=C1,126 ± 3,370 ± 3
C=CC1(Cl)CCCNC1=C=O>>[O-]C1=C=[NH+]CCC/C(Cl)=C/C1,98 ± 3,246 ± 9
C=CC1(Cl)CCCNC1=C=O>>C=CCNC(=C=O)/C(Cl)=C\C,90 ± 3,287 ± 9
C=CC1(Cl)CCCNC1=C=O>>C=CCC(Cl)(C=C)C(=N)C=O,32 ± 3,295 ± 3
C=CC1(Cl)CCCNC1=C=O>>C[C@H]1N2CCC[C@@]1(Cl)C2=C=O,73 ± 3,370 ± 3
N[C@H]1C=C2C[C@H]2O1>>C=C(C=O)/C=C/N,-223 ± 2,32 ± 2
N[C@H]1C=C2C[C@H]2O1>>NC(=O)CC1=CC1,-144 ± 2,219 ± 9